Loss of acetaldehyde: 10 computed examples (electronic energies, gas phase; closed-shell steps only)

barrier in kcal/mol
C=CONC(N=O)OC>>CC=O.COC(=N)N=O  27.7 ± 0.7
CCC(=O)[C@@H](C)[C@H](C)O>>C/C=C(/O)CC.CC=O  40.1 ± 0.4
CC(O)CC#CCO>>C=C=CCO.CC=O  47.6 ± 0.3
CC(=O)O/C=C\C[SiH3]>>C1=CO[SiH2]C1.CC=O  48.1 ± 0.6
C=CO/C(=C\C)C(C)[SiH3]>>CC=C=C(C)[SiH3].CC=O  55.6 ± 0.6
CC(=O)O/C=C\C[SiH3]>>CC=O.O=C/C=C\[SiH3]  63.8 ± 0.6
CCN(OP)C(C)=O>>CC=O.CCN1OP1  72.7 ± 0.6
CO[C@@](C)(S)[C@](F)(S)C(C)=O>>CC=O.COC(C)(S)C(F)=S  82.7 ± 0.8
CC(O)CNN>>CC=O.CNN  91.3 ± 0.4
C[C@@H](O)[C@@](C)(N)S>>CC(N)S.CC=O  92.5 ± 0.5